Computed reactions, easiest found (electronic energies, gas phase; reactants and products apart; closed-shell steps only)

C[C@H](Cl)C/C(=C(/N)Cl)[C@H](N)F
→ CC(Cl)C/C(=C/N)C(=N)Cl.F: barrier 94 ± 3 kJ/mol, ΔE = 23 ± 3 kJ/mol  (loss of hydrogen fluoride)
→ C[C@H](Cl)CC(=C=N)[C@H](N)F.Cl: barrier 192 ± 3 kJ/mol, ΔE = 106 ± 3 kJ/mol  (loss of hydrogen chloride)
→ C=CC/C(=C(/N)Cl)C(N)F.Cl: barrier 232 ± 3 kJ/mol, ΔE = 94 ± 3 kJ/mol  (loss of hydrogen chloride)
→ C=C([C@@H](N)Cl)[C@H](N)F.C=CCl: barrier 277 ± 3 kJ/mol, ΔE = 127 ± 3 kJ/mol
→ C[C@H](Cl)C[C@@H](C(=N)Cl)[C@H](N)F: barrier 287 ± 3 kJ/mol, ΔE = -24 ± 3 kJ/mol  ([1,3] hydrogen shift)
CC1OC=CO1
→ C[C@H]1O[C@H]1C=O: barrier 217 ± 1 kJ/mol, ΔE = 32 ± 1 kJ/mol  ([1,3] shift of a group)
→ CC1O[C]CO1: barrier 245 ± 1 kJ/mol, ΔE = 148 ± 1 kJ/mol  ([1,2] hydrogen shift)
→ C1=COCCO1: barrier 330 ± 1 kJ/mol, ΔE = 12 ± 1 kJ/mol
BOC(C)(C)CC
→ CC1BOC1(C)C.[H][H]: barrier 254 ± 2 kJ/mol, ΔE = 110 ± 2 kJ/mol  (loss of hydrogen)
→ BO.C=C(C)CC: barrier 258 ± 2 kJ/mol, ΔE = 69 ± 2 kJ/mol
→ BO.CC=C(C)C: barrier 260 ± 2 kJ/mol, ΔE = 64 ± 2 kJ/mol
→ B=O.CCC(C)C: barrier 322 ± 2 kJ/mol, ΔE = -16 ± 2 kJ/mol
→ BO.CC1(C)CC1: barrier 341 ± 2 kJ/mol, ΔE = 95 ± 2 kJ/mol
→ CCC1(C)C[BH2-][OH+]1: barrier 379 ± 2 kJ/mol, ΔE = 132 ± 2 kJ/mol
→ BOC(=C)CC.C: barrier 489 ± 2 kJ/mol, ΔE = 91 ± 2 kJ/mol  (loss of methane)
BC(=C)[C@H](C1CC1)[C@H](C)O
→ BC(=C)CC1CC1.CC=O: barrier 369 ± 3 kJ/mol, ΔE = 65 ± 3 kJ/mol  (loss of acetaldehyde)
→ BC(=C)C(C=O)C1CC1.C: barrier 379 ± 3 kJ/mol, ΔE = 55 ± 3 kJ/mol  (loss of methane)
CNOC#CC(C)O
→ C=N.CC(O)C=C=O: barrier 64 ± 3 kJ/mol, ΔE = -217 ± 2 kJ/mol
→ C=CC#CONC.O: barrier 287 ± 2 kJ/mol, ΔE = 49 ± 2 kJ/mol  (loss of water)
N#Cc1ccc(C=[N+]=[N-])cc1.c1ccoc1
→ N#Cc1ccc([C@H]2N=N[C@@H]3C=CO[C@@H]32)cc1: barrier 94 ± 5 kJ/mol, ΔE = -71 ± 5 kJ/mol  ([3+2] cycloaddition)
→ N#CC1=C[C@H]2C(C=[N+]=[N-])=C[C@@H]1[C@@H]1OC=C[C@@H]12: barrier 160 ± 5 kJ/mol, ΔE = 53 ± 5 kJ/mol  ([4+2] cycloaddition)
C=C[C@H](O)C[C@H](N)CC
→ C=CC=O.CCC(C)N: barrier 392 ± 3 kJ/mol, ΔE = 60 ± 3 kJ/mol
→ C=CC(C)O.CCC=N: barrier 446 ± 3 kJ/mol, ΔE = 85 ± 3 kJ/mol
C=CO.[N-]=[N+]=CC(=O)O
→ O=C(O)[C@H]1C[C@@H](O)N=N1: barrier 88 ± 3 kJ/mol, ΔE = -127 ± 3 kJ/mol  ([3+2] cycloaddition)
→ O=C(O)[C@H]1C[C@H](O)N=N1: barrier 90 ± 3 kJ/mol, ΔE = -122 ± 3 kJ/mol  ([3+2] cycloaddition)
→ O=C(O)/C=N/N1CC1O: barrier 137 ± 3 kJ/mol, ΔE = 17 ± 3 kJ/mol  ([2+1] cycloaddition)
→ [N-]=[N+]=CC(=O)OCCO: barrier 185 ± 3 kJ/mol, ΔE = -49 ± 3 kJ/mol  (addition)